[1,3] hydrogen shift, calculated (gas phase, electronic energies; closed-shell steps only; from a machine-learned potential, ±2 kJ/mol)

(barrier, reaction energy; kJ/mol)
OC1=CP2CCC12O → O=C1CP2CCC12O: 223, -57
C=C/C(N)=C(/N)CC → C=[C-]/C([NH3+])=C(/N)CC: 334, +304
OCC#C/C(S)=C\S → OCC#CC(=S)CS: 239, +6
CN(C)C(O)=S → CN(C)C(=O)S: 110, -3
CC/C(N)=N\CCCl → CCC(=N)NCCCl: 194, -11
CNC(CBr)/C(C)=N/N → C[NH2+]C([CH-]Br)/C(C)=N/N: 271, +216
C=C(CCC(N)=O)/N=C/O → C=C(CCC(N)=O)NC=O: 153, -56
CCC(C)(F)C(=N)CCl → CCC(C)(F)/C(N)=C\Cl: 263, +22
CNC1=C[C@H](C)[C@H]1N → C/N=C1/C[C@H](C)[C@H]1N: 320, -13
C[C@H]1CC(=N)[C@H](S)C1 → C[C@H]1C=C(N)[C@H](S)C1: 316, +3